Computed reactions, easiest found (gas phase, no zero-point energy; relative to separate molecules)

Start: FC(=S)N1C=C1.O=C=C=CC(=O)Cl
- O=C(Cl)C#CC(=O)C1CN1C(F)=S: activation energy 0.68 ± 0.04 eV   energy change -2.77 ± 0.04 eV
- C#CC(=O)SC(F)(C(=O)Cl)N1C=C1: activation energy 1.81 ± 0.10 eV   energy change -0.56 ± 0.04 eV